Hydrogen shift, carried by another molecule: 4 computed examples (electronic energies, gas phase; reactants and products apart; closed-shell steps only; ±0.8 kcal/mol)

(barrier, reaction energy; kcal/mol)
- O=C1OCC1Cl.OC1=C(F)CN1 → O=C1NCC1F.O=C1OCC1Cl: 42.5, -33.5
- C/C=C(/S)OC.C=C1C=CBO1 → C=C1C=CBO1.CCC(=S)OC: 50.9, -17.1
- Cl/C=C1\CN1.Nc1cocn1 → Cl/C=C1\CN1.Nc1co[c-][nH+]1: 56.3, 32.8
- C1CN2NC12.CNCC(N)=O → C1CN2NC12.CNCC(=N)O: 30.6, 12.2